Calculated relative energies of isomers, eV (gas phase, no zero-point energy; best shapes found; ±0.03 eV)

isomer,energy
C=C(O[SiH3])c1ccc(C)cc1,0.00
Cc1ccc(C(=O)C[SiH3])cc1,0.35
Cc1ccc([C@H]2O[C@@H]2[SiH3])cc1,1.73
Cc1ccc(C(O)C=[SiH2])cc1,2.02

isomer,energy
CC1=C(C)C(F)CC1=N,0.00
C/C(C#N)=C(\C)C(C)F,0.25
CC1=C(N)CC(F)=C1C,0.42
CC(=C=N)/C(C)=C(\C)F,1.36

isomer,energy
CC(=O)C[C@H](O)[C@@H]1COC1=O,0.00
COC(=O)[C@H]1O[C@H]1CC(C)=O,0.68
C=C(C)OC(C=O)C(=O)OC,0.81
COC(=O)[C@H]1O[C@H]1/C=C(/C)O,0.96
CO[C@@]1(O)OC(C)=C[C@@H]2O[C@@H]21,1.30
CO/C(O)=C/O/C=C\C(C)=O,1.60
CO/C(O)=C1\OC1CC(C)=O,2.45

isomer,energy
C=C(C#CC(=O)O)/C=C/F,0.00
O=C(O)C#CC1=CC(F)C1,0.34
OC1=C=C=C=CC(F)CO1,2.77